Easiest reactions found, calculated (gas phase, no zero-point energy; relative to separate molecules; from a machine-learned potential)

{
  "reactant": "CN(C)/C=C/c1cccs1.P",
  "reactions_kcal_mol": [
    {
      "product": "CN(C)C(P)/C=C1\\CC=CS1",
      "barrier": 36.8,
      "reaction_energy": 4.4,
      "error": 0.8,
      "type": "addition"
    },
    {
      "product": "CN(C)C(P)Cc1cccs1",
      "barrier": 38.4,
      "reaction_energy": -14.1,
      "error": 0.8,
      "type": "addition"
    },
    {
      "product": "CN(C)C/C=C1/SC=CC1P",
      "barrier": 42.5,
      "reaction_energy": 1.5,
      "error": 2.1,
      "type": "addition"
    },
    {
      "product": "CN(C)/C=C/C1=CC(P)CS1",
      "barrier": 44.3,
      "reaction_energy": -6.0,
      "error": 2.2,
      "type": "addition"
    },
    {
      "product": "C[NH+](C)[CH-]C(P)c1cccs1",
      "barrier": 48.0,
      "reaction_energy": 39.4,
      "error": 0.8,
      "type": "addition"
    }
  ]
}